Computed reactions and their energies (electronic energies, gas phase; reactants and products apart; closed-shell steps only)

Reactions of CCN(C)CSC

| product | reaction energy (kcal/mol) | kind |
|---|---|---|
| C=S.CCN(C)C | 27.3 ± 0.5 |  |
| C=C.CNCSC | 21.5 ± 0.5 | loss of ethylene |


Reactions of C#C[C@@]1(C=C)C[Si@]1(C)O

| product | reaction energy (kcal/mol) | kind |
|---|---|---|
| C#C/C(=C\C)C[Si](C)=O | -3.5 ± 0.6 |  |
| C#CC1=CC[Si](C)(O)C1 | -36.2 ± 0.6 | [1,3] shift of a group |
| C=C=C(C=C)C[Si](=C)O | 12.3 ± 0.6 |  |
| C#CC(C)(C=C)[Si](C)=O | 3.2 ± 0.6 |  |


Reactions of C=C=C1N(C)C1(N)S

| product | reaction energy (kcal/mol) | kind |
|---|---|---|
| C=C=C(NC)C(N)=S | -43.3 ± 0.6 |  |
| C=C/C(=N\C)C(N)=S | -57.3 ± 0.6 |  |
| C=C=C([N-]C)C(=[NH2+])S | 1.0 ± 2.1 | ring opening |
| C=C=CN(C)C(N)=S | -42.6 ± 0.6 |  |


Reactions of OC(F)CCBr

| product | reaction energy (kcal/mol) | kind |
|---|---|---|
| F.O=CCCBr | 13.0 ± 0.4 | loss of hydrogen fluoride |
| F.O/C=C\CBr | 19.2 ± 0.4 | loss of hydrogen fluoride |
| F.O/C=C/CBr | 19.7 ± 0.4 | loss of hydrogen fluoride |
| Br.C=CC(O)F | 23.5 ± 0.4 | loss of hydrogen bromide |
| C[C@@H](Br)[C@@H](O)F | -1.1 ± 0.4 |  |
| F/C=C/CBr.O | 24.0 ± 0.4 | loss of water |
| F/C=C\CBr.O | 23.5 ± 0.4 | loss of water |
| O=C(F)CCBr.[H][H] | 16.5 ± 0.4 | loss of hydrogen |
| CCBr.O=CF | 8.8 ± 0.4 |  |


Reactions of C=C(N)N(C)O.CC=C=CN=S

| product | reaction energy (kcal/mol) | kind |
|---|---|---|
| C/C=C\C=N\S/C=C(\N)N(C)O | -55.8 ± 2.2 | addition |
| C=C(NSNC=C=CC)N(C)O | -27.0 ± 2.2 | addition |


Reactions of CC[SiH2]CC(C)(O)CO

| product | reaction energy (kcal/mol) | kind |
|---|---|---|
| C=C(CO)C[SiH2]CC.O | 16.1 ± 0.6 | loss of water |
| CC(=O)CO.CC[SiH2]C | 7.7 ± 0.6 |  |
| C.CC[SiH2]CC(=O)CO | 7.8 ± 0.6 | loss of methane |
| CC[SiH2]CC(C)=O.CO | 10.8 ± 0.6 | loss of methanol |
| C=O.CC[SiH2]CC(C)O | 22.6 ± 0.6 | loss of formaldehyde |


Reactions of CSC1CNC=C1CO

| product | reaction energy (kcal/mol) | kind |
|---|---|---|
| C=S.OCC1=CCNC1 | 32.5 ± 0.6 |  |
| CS.OCC1=CCN=C1 | 13.9 ± 0.6 | loss of methanethiol |
| C=O.CSC1C=CNC1 | 20.3 ± 0.6 | loss of formaldehyde |
| CS/C(C)=C(/C=N)CO | 4.5 ± 0.7 |  |
| C/N=C\C(=C/SC)CO | 16.7 ± 0.6 |  |


Reactions of C=C=C1CN1N

| product | reaction energy (kcal/mol) | kind |
|---|---|---|
| C=[C-]C1=CN1[NH3+] | 55.2 ± 0.4 | [1,3] hydrogen shift |